Hydrogen shift, calculated barrier (electronic energies, gas phase; closed-shell steps only; ±3 kJ/mol)

(barrier; kJ/mol)
C=CCC1=C(CO)C(C)PO1 → C=CCC1=[O+][P-][C@@H](C)[C@@H]1CO: 204
CC1=COC2=CNC2(C)NN1 → CC1=COC2=C[NH2+]C2(C)[N-]N1: 227
CC1(F)SCCC1=S → CC1(F)[SH+]CC=C1[S-]: 253
C/N=C1\C=C([SiH3])NC1 → C/N=C1/[CH-][NH+]=C([SiH3])C1: 258
C[C@@H]1N=CCNN[C@]1(N)Cl → C[C@@H]1[N-]C=CN[NH2+][C@]1(N)Cl: 261
CC1=C2C=CN(C)C2(C)C1 → CC1=CC2(C)[C-]1C=C[NH+]2C: 289
C=NC1=CC(F)CO1 → C=N[C-]1CC(F)C=[O+]1: 304
CC(=O)N1CCNNC1 → CC(=O)N1C[CH-]N[NH2+]C1: 314
CCC1=NC(=O)CO1 → CCc1[nH+]c([O-])co1: 337
FCN1COCO1 → FC[NH+]1CO[CH-]O1: 358